Calculated relative energies of isomers, kJ/mol (gas phase, no zero-point energy; best shapes found; from a machine-learned potential, ±2 kJ/mol)

CN(CCF)C(=O)F < CN(C=O)CC(F)F < CN(C=O)C(F)CF < CO/C=N/CC(F)F < C/N=C/OCC(F)F < CN1CC(F)(F)C1O
0, 20, 47, 91, 99, 124

CC(=O)CN(C=O)CCCO < C/C(O)=C/N(C=O)CCCO < C/C(O)=C\N(C=O)CCCO < CC(=O)CO/C=N/CCCO
0, 19, 44, 73